Computed reactions, easiest found (gas phase, electronic energies; relative to the pair in contact; products in contact; machine-learned potential, ±0.7 kcal/mol)

Reactant: C=[N+]([O-])[O-].CC(=O)/C=C\C#N
Product: C/C([O-])=C\C(C#N)C[N+](=O)[O-]
Barrier: 4.8 kcal/mol
Reaction energy: -10.7 kcal/mol

Reactant: C=[N+]([O-])[O-].CC(=O)/C=C\C#N
Product: C=C([O-])/C=C\C#N.C=[N+]([O-])O
Barrier: 18.5 kcal/mol
Reaction energy: 12.8 kcal/mol

* * *

Reactant: C=[N+]([O-])[O-].O=C/C=C/CO
Product: O=[N+]([O-])CC(/C=C\[O-])CO
Barrier: 10.5 kcal/mol
Reaction energy: -16.3 kcal/mol

Reactant: C=[N+]([O-])[O-].O=C/C=C/CO
Product: C[N+](=O)[O-].O=C/C=C/C[O-]
Barrier: 15.2 kcal/mol
Reaction energy: 12.8 kcal/mol

Reactant: C=[N+]([O-])[O-].O=C/C=C/CO
Product: C=[N+]([O-])OC(/C=C\[O-])CO
Barrier: 22.1 kcal/mol
Reaction energy: 9.6 kcal/mol